Lowest calculated barriers found (electronic energies, gas phase; reactants and products apart; from a machine-learned potential)

Reactant: CC/C=N/C=O.O=C1S[C@H]2S[C@@H]12
Product: CC[C@H](/N=C\O)[C@@]12S[C@@H]1SC2=O
Barrier: 137 ± 4 kJ/mol
Reaction energy: -81 ± 4 kJ/mol

Reactant: CC/C=N/C=O.O=C1S[C@H]2S[C@@H]12
Product: CC[C@@H](/N=C\O)[C@@]12SC(=O)[C@@H]1S2
Barrier: 149 ± 4 kJ/mol
Reaction energy: -78 ± 4 kJ/mol

Reactant: CC/C=N/C=O.O=C1S[C@H]2S[C@@H]12
Product: CC[C@H](N=C=O)[C@]1(O)S[C@H]2S[C@H]21
Barrier: 196 ± 4 kJ/mol
Reaction energy: -121 ± 4 kJ/mol

Reactant: CC1=C(C(F)S)CC1
Product: C=C(C)C(=C)C(F)S
Barrier: 155 ± 2 kJ/mol
Reaction energy: -25 ± 2 kJ/mol

Reactant: CC1=C(C(F)S)CC1
Product: CC1=C(C=S)CC1.F
Barrier: 182 ± 2 kJ/mol
Reaction energy: 27 ± 2 kJ/mol

Reactant: CC1=C(C(F)S)CC1
Product: CC1=CCC1.FC=S
Barrier: 234 ± 9 kJ/mol
Reaction energy: 98 ± 2 kJ/mol

Reactant: CC1=CCBO1.OCN=S
Product: CC1(N(S)CO)C=CBO1
Barrier: 67 ± 9 kJ/mol
Reaction energy: -128 ± 9 kJ/mol

Reactant: CC1=CCBO1.OCN=S
Product: CC1(S/N=C\O)CCBO1
Barrier: 97 ± 9 kJ/mol
Reaction energy: -202 ± 9 kJ/mol

Reactant: FC(Cl)=C=C1CN1
Product: N=C1C/C1=C(\F)Cl
Barrier: 175 ± 9 kJ/mol
Reaction energy: -60 ± 2 kJ/mol

Reactant: FC(Cl)=C=C1CN1
Product: Cl.FC#CC1=NC1
Barrier: 189 ± 2 kJ/mol
Reaction energy: 107 ± 2 kJ/mol

Reactant: FC(Cl)=C=C1CN1
Product: N=C(C#CF)CCl
Barrier: 202 ± 2 kJ/mol
Reaction energy: -62 ± 2 kJ/mol

Reactant: FC(Cl)=C=C1CN1
Product: ClC#CC1=NC1.F
Barrier: 218 ± 2 kJ/mol
Reaction energy: 43 ± 2 kJ/mol

Reactant: FC(Cl)=C=C1CN1
Product: N=C(C#CCl)CF
Barrier: 252 ± 2 kJ/mol
Reaction energy: -101 ± 2 kJ/mol

Reactant: FC(Cl)=C=C1CN1
Product: FC1(Cl)C#CCN1
Barrier: 262 ± 3 kJ/mol
Reaction energy: 98 ± 2 kJ/mol

Reactant: FC(Cl)=C=C1CN1
Product: F/C(Cl)=C/C1=NC1
Barrier: 289 ± 2 kJ/mol
Reaction energy: -99 ± 2 kJ/mol

Reactant: CC(=[N+]=[N-])Oc1ccccc1
Product: C[C]Oc1ccccc1.N#N
Barrier: 41 ± 3 kJ/mol
Reaction energy: -17 ± 3 kJ/mol

Reactant: CC(=[N+]=[N-])Oc1ccccc1
Product: CC1=NNc2ccccc2O1
Barrier: 188 ± 3 kJ/mol
Reaction energy: -144 ± 3 kJ/mol

Reactant: CC(=[N+]=[N-])Oc1ccccc1
Product: C=C(N=N)Oc1ccccc1
Barrier: 191 ± 9 kJ/mol
Reaction energy: -6 ± 3 kJ/mol

Reactant: CC(CN)C(F)=C=C=N
Product: CC1CNC([C]N)=C1F
Barrier: 169 ± 3 kJ/mol
Reaction energy: 15 ± 3 kJ/mol

Reactant: CC(CN)C(F)=C=C=N
Product: C/C=C(/F)C=C=N.C=N
Barrier: 187 ± 3 kJ/mol
Reaction energy: 49 ± 3 kJ/mol

Reactant: CC(CN)C(F)=C=C=N
Product: CC(C#CC#N)CN.F
Barrier: 205 ± 3 kJ/mol
Reaction energy: -47 ± 3 kJ/mol

Reactant: CC(CN)C(F)=C=C=N
Product: CC(=C=C=C=N)CN.F
Barrier: 270 ± 3 kJ/mol
Reaction energy: 79 ± 3 kJ/mol

Reactant: CC(CN)C(F)=C=C=N
Product: C/C(CN)=C(/F)C#CN
Barrier: 276 ± 3 kJ/mol
Reaction energy: -3 ± 3 kJ/mol

Reactant: CC(CN)C(F)=C=C=N
Product: CC(CN)/C(F)=C\C#N
Barrier: 290 ± 3 kJ/mol
Reaction energy: -160 ± 3 kJ/mol

Reactant: CC(CN)C(F)=C=C=N
Product: C=N.CCC(F)=C=C=N
Barrier: 425 ± 3 kJ/mol
Reaction energy: 96 ± 3 kJ/mol